Calculated reaction path (gas phase, electronic energies; from a machine-learned potential, ±0.8 kcal/mol)

CC[C@H](N)C#C[C@@](O)(S)CC → CCC(=S)C#CC(N)CC.O (loss of water)

Start (Å)
C -2.306 -1.764 0.794
C -2.495 -0.366 1.363
C -1.179 0.298 1.788
N -1.336 1.595 2.446
C -0.295 0.459 0.628
C 0.384 0.589 -0.361
C 1.207 0.744 -1.567
O 0.706 -0.027 -2.639
S 1.131 2.538 -1.959
C 2.646 0.287 -1.338
C 2.740 -1.180 -0.952
H -1.674 -1.741 -0.092
H -1.835 -2.421 1.525
H -3.263 -2.204 0.517
H -3.140 -0.405 2.244
H -2.985 0.282 0.633
H -0.678 -0.365 2.499
H -2.012 1.511 3.195
H -1.707 2.268 1.785
H -0.184 0.283 -2.827
H 1.929 2.447 -3.030
H 3.079 0.921 -0.566
H 3.188 0.474 -2.267
H 3.782 -1.467 -0.815
H 2.212 -1.368 -0.018
H 2.306 -1.813 -1.723

Saddle point (Å), 40.1 kcal/mol above the start
C -2.255 -1.730 0.558
C -2.501 -0.352 1.154
C -1.237 0.292 1.737
N -1.456 1.559 2.431
C -0.247 0.505 0.677
C 0.519 0.730 -0.231
C 1.453 1.004 -1.303
O 0.815 0.343 -2.624
S 1.459 2.685 -1.923
C 2.804 0.335 -1.148
C 2.737 -1.154 -0.850
H -1.538 -1.680 -0.262
H -1.850 -2.410 1.308
H -3.177 -2.163 0.176
H -3.232 -0.422 1.962
H -2.917 0.324 0.403
H -0.808 -0.406 2.463
H -2.217 1.457 3.092
H -1.727 2.273 1.766
H -0.111 0.148 -2.413
H 0.861 1.429 -2.980
H 3.307 0.872 -0.344
H 3.361 0.537 -2.062
H 3.741 -1.563 -0.756
H 2.204 -1.345 0.080
H 2.231 -1.689 -1.653

Product (Å), 0.6 kcal/mol from the start
C -1.493 -2.150 0.404
C -2.057 -0.858 0.971
C -1.010 0.022 1.674
N -1.549 1.257 2.244
C 0.055 0.380 0.729
C 0.843 0.707 -0.112
C 1.740 1.094 -1.144
O -2.044 2.222 -0.785
S 1.276 2.176 -2.280
C 3.086 0.423 -1.154
C 2.956 -1.059 -1.506
H -0.727 -1.945 -0.343
H -1.042 -2.763 1.187
H -2.276 -2.736 -0.075
H -2.827 -1.080 1.716
H -2.521 -0.257 0.187
H -0.560 -0.556 2.487
H -2.301 1.023 2.881
H -1.960 1.803 1.493
H -2.326 2.481 -1.664
H -1.080 2.235 -0.847
H 3.526 0.517 -0.159
H 3.725 0.938 -1.868
H 3.934 -1.537 -1.484
H 2.313 -1.571 -0.791
H 2.531 -1.186 -2.501

Bond lengths, start to saddle to product (Å; atoms in order): C7-O8 1.41, 1.61, 3.97; S9-H21 1.34, 1.75, 2.76; O8-H21 2.79, 1.14, 0.97


O[C@@H]1C[Si@H]1OC#CF → C=CO.FC#C[O+]=[SiH-] (retro-[2+1] cycloaddition)

Start (Å)
O 2.362 -0.374 -1.623
C 1.010 -0.548 -1.261
C 0.209 0.790 -1.311
Si 0.342 0.040 0.346
O -0.939 -0.820 0.969
C -1.800 -0.256 1.781
C -2.594 0.223 2.531
F -3.460 0.731 3.336
H 2.874 -1.075 -1.214
H 0.510 -1.362 -1.779
H 0.844 1.647 -1.504
H -0.696 0.778 -1.903
H 1.159 0.637 1.403

Saddle point (Å), 43.3 kcal/mol above the start
O 2.196 -0.725 -2.208
C 0.884 -0.608 -1.852
C 0.459 0.549 -0.993
Si 0.607 -0.092 0.751
O -0.798 -0.935 1.114
C -1.722 -0.384 1.863
C -2.566 0.120 2.538
F -3.489 0.639 3.272
H 2.749 -0.294 -1.551
H 0.228 -1.045 -2.587
H 1.070 1.437 -1.189
H -0.583 0.814 -1.187
H 0.784 0.938 1.800

Product (Å), 15.1 kcal/mol from the start
O 2.101 -0.518 -2.009
C 0.873 -0.475 -1.462
C 0.282 0.611 -0.919
Si 1.027 -0.741 1.075
O -0.592 -1.219 1.353
C -1.595 -0.416 1.571
C -2.531 0.312 1.723
F -3.547 1.074 1.953
H 2.513 0.349 -1.952
H 0.350 -1.413 -1.580
H 0.794 1.563 -0.866
H -0.755 0.576 -0.623
H 0.900 0.709 1.506

Bond lengths, start to saddle to product (Å; atoms in order): C2-Si4 1.84, 2.67, 2.56; C3-Si4 1.82, 1.86, 2.52